Calculated reactions, lowest barriers found (electronic energies, gas phase; products apart, ions in contact)

NC(=S)NOc1ccccc1

| product | reaction energy (kcal/mol) | barrier (kcal/mol) | kind |
|---|---|---|---|
| N=C(N)SC1C=CC=CC1=O | -13.6 ± 0.8 | 27.0 ± 0.8 | [3,3] sigmatropic shift |
| N/C(S)=N\Oc1ccccc1 | 6.2 ± 0.8 | 33.4 ± 0.8 | [1,3] hydrogen shift |
| [NH3+]/C([S-])=N/Oc1ccccc1 | 26.6 ± 0.8 | 49.1 ± 0.8 | [1,3] hydrogen shift |
| N/C(S)=N/Oc1ccccc1 | 6.8 ± 0.8 | 55.6 ± 0.8 |  |
| N=C1NOC2(C=CC=CC2)S1 | 30.6 ± 0.8 | 68.5 ± 0.9 |  |
| NC1=NO[C@H]2C=CC=C[C@@H]2S1 | 28.9 ± 0.8 | 82.2 ± 0.8 |  |
| S=C1NO[C@H]2C=CC=C[C@@H]2N1 | 26.4 ± 0.8 | 93.7 ± 2.1 |  |

FC(F)(F)ONC(=S)NC1CC1

| product | reaction energy (kcal/mol) | barrier (kcal/mol) | kind |
|---|---|---|---|
| FC(F)(F)O/N=C(/S)NC1CC1 | 4.6 ± 0.8 | 32.3 ± 0.8 | [1,3] hydrogen shift |
| FC(F)(F)ON/C(S)=N\C1CC1 | 19.2 ± 0.8 | 43.5 ± 0.9 | [1,3] hydrogen shift |
| N=C(NC1CC1)SOC(F)(F)F | -12.5 ± 0.8 | 56.7 ± 2.2 | [1,3] shift of a group |
| CC/C=N/C(=S)NOC(F)(F)F | -3.5 ± 0.8 | 75.3 ± 0.8 |  |
| FC(F)(F)O/N=C(/[S-])[NH2+]C1CC1 | 25.2 ± 0.8 | 80.4 ± 0.9 | [1,3] hydrogen shift |

FC(F)NC(=S)NCCl

| product | reaction energy (kcal/mol) | barrier (kcal/mol) | kind |
|---|---|---|---|
| FC(F)N/C(S)=N\CCl | 14.2 ± 0.6 | 36.7 ± 0.6 | [1,3] hydrogen shift |
| FC(F)/N=C(/S)NCCl | 12.6 ± 0.6 | 37.5 ± 0.7 | [1,3] hydrogen shift |
| Cl.FC(F)NC1=NCS1 | 26.8 ± 0.6 | 37.9 ± 0.7 | loss of hydrogen chloride |
| FC(F)/N=C(\[S-])[NH2+]CCl | 26.7 ± 0.6 | 47.2 ± 0.6 | [1,3] hydrogen shift |
| FC(F)[NH2+]/C([S-])=N/CCl | 33.0 ± 0.6 | 48.9 ± 0.6 | [1,3] hydrogen shift |
| F.F/C=N/C(=S)NCCl | 19.4 ± 0.6 | 57.8 ± 0.6 | loss of hydrogen fluoride |
| F.F/C=N\C(=S)NCCl | 22.2 ± 0.6 | 62.1 ± 0.6 | loss of hydrogen fluoride |

CONC(=S)N[SiH3]

| product | reaction energy (kcal/mol) | barrier (kcal/mol) | kind |
|---|---|---|---|
| CO/N=C(/S)N[SiH3] | 7.6 ± 0.5 | 35.1 ± 0.5 | [1,3] hydrogen shift |
| C=O.N=C(S)N[SiH3] | -10.6 ± 0.5 | 42.0 ± 0.5 | loss of formaldehyde |
| CON/C(S)=N\[SiH3] | 17.8 ± 0.5 | 42.5 ± 0.5 | [1,3] hydrogen shift |

NC(=S)Nc1ccc(N)cc1

| product | reaction energy (kcal/mol) | barrier (kcal/mol) | kind |
|---|---|---|---|
| N/C(S)=N\c1ccc(N)cc1 | 13.1 ± 0.8 | 36.1 ± 0.8 | [1,3] hydrogen shift |
| N=C(S)Nc1ccc(N)cc1 | 14.9 ± 0.8 | 41.3 ± 0.8 | [1,3] hydrogen shift |
| Nc1ccc(/N=C(/[NH3+])[S-])cc1 | 28.3 ± 0.8 | 45.6 ± 0.8 | [1,3] hydrogen shift |
| N=C([S-])[NH2+]c1ccc(N)cc1 | 29.7 ± 0.8 | 49.9 ± 0.8 | [1,3] hydrogen shift |
| N=C([S-])/[NH+]=C1/C=CC(N)=CC1 | 47.6 ± 0.8 | 53.8 ± 0.8 | [1,5] hydrogen shift |
| NC1=CC=C2NC(=S)NC2C1 | 15.5 ± 0.8 | 80.0 ± 0.8 |  |
| NC(=S)/N=C1\C=CC(N)=CC1 | 29.6 ± 0.8 | 80.5 ± 0.8 | [1,3] hydrogen shift |
| N=C1C=CC(NC(N)=S)=CC1 | 29.6 ± 0.8 | 85.4 ± 0.8 | [1,3] hydrogen shift |
| NC(=S)N=C1C=CC(N)C=C1 | 32.7 ± 0.8 | 111.9 ± 0.8 | [1,5] hydrogen shift |

O=[N+]([O-])NC(=S)NBr

| product | reaction energy (kcal/mol) | barrier (kcal/mol) | kind |
|---|---|---|---|
| N=[N+]([O-])O.S=C=NBr | 22.8 ± 0.6 | 31.1 ± 0.6 |  |
| N=C([S-])NBr.O=[N+]=O | 36.3 ± 2.1 | 38.9 ± 2.1 | dissociation |
| Br/N=C1/NS1.O=NO | 28.9 ± 0.6 | 43.2 ± 0.9 |  |
| [O-]/[N+](O)=N\C(=S)NBr | 13.0 ± 0.6 | 43.4 ± 0.6 | [1,3] hydrogen shift |
| N=[N+]([O-])OC(=S)NBr | 16.2 ± 0.6 | 48.8 ± 0.6 | [1,3] shift of a group |

ONC(=S)Nc1ccc(F)cc1

| product | reaction energy (kcal/mol) | barrier (kcal/mol) | kind |
|---|---|---|---|
| O/N=C(/S)Nc1ccc(F)cc1 | 6.6 ± 0.8 | 32.9 ± 0.8 | [1,3] hydrogen shift |
| O[NH2+]/C([S-])=N/c1ccc(F)cc1 | 18.7 ± 0.8 | 40.8 ± 0.8 | [1,3] hydrogen shift |
| O/N=C(\[S-])[NH2+]c1ccc(F)cc1 | 21.9 ± 0.8 | 43.2 ± 0.8 | [1,3] hydrogen shift |
| O/N=C([S-])/[NH+]=C1/C=CC(F)=CC1 | 36.3 ± 0.8 | 45.1 ± 0.9 | [1,5] hydrogen shift |
| O/N=C(/[S-])[NH2+]c1ccc(F)cc1 | 27.5 ± 0.8 | 80.0 ± 0.9 | [1,3] hydrogen shift |

Cc1ccc(NC(=S)NF)cc1

| product | reaction energy (kcal/mol) | barrier (kcal/mol) | kind |
|---|---|---|---|
| Cc1ccc(/N=C(/S)NF)cc1 | 14.7 ± 0.8 | 42.2 ± 0.9 | [1,3] hydrogen shift |
| Cc1ccc(/N=C(\[S-])[NH2+]F)cc1 | 31.0 ± 0.8 | 46.0 ± 0.8 | [1,3] hydrogen shift |
| Cc1ccc([NH2+]/C([S-])=N/F)cc1 | 23.4 ± 0.8 | 46.2 ± 0.9 | [1,3] hydrogen shift |
| Cc1ccc([NH2+]/C([S-])=N\F)cc1 | 24.3 ± 0.8 | 75.1 ± 0.8 | [1,3] hydrogen shift |